Computed reactions and their energies (electronic energies, gas phase; products apart; ±3 kJ/mol)

# CC1=C(Cl)/C(=C\[O-])[NH2+]C1(C)Br
* C[C@@H]1C(Cl)=C(C=O)N[C@@]1(C)Br, reaction energy -174 kJ/mol  (hydrogen shift)
* C/C(=C(\Cl)C=C=O)C(C)(N)Br, reaction energy -101 kJ/mol

---

# NN(C#CCl)C(=C=O)C(=O)S
* Nn1c(=C=O)c(=O)s/c1=C/Cl, reaction energy -173 kJ/mol
* NN(C#CCl)C(=C=O)C(O)=S, reaction energy -3 kJ/mol  ([1,3] hydrogen shift)
* NN=C=C(Cl)OC(S)=C=C=O, reaction energy 33 kJ/mol  ([3,3] sigmatropic shift)
* NN=C=C(Cl)OC#CC(=O)S, reaction energy 93 kJ/mol  ([3,3] sigmatropic shift)

---

# CO[C@@H]1C[C@H](F)CC=N1
* C=O.FC1CC=NCC1, reaction energy 59 kJ/mol  (loss of formaldehyde)
* COC1CC=CC=N1.F, reaction energy 50 kJ/mol  (loss of hydrogen fluoride)
* CO.FC1C=CN=CC1, reaction energy 83 kJ/mol  (loss of methanol)